Calculated reactions, lowest barriers found (gas phase, electronic energies; relative to the pair in contact; products in contact)

**O=C(CC1CC1)OO.[N-]=[N+]=[N-]**
1. OOC1(CC2CC2)N=N[N-]O1; activation energy 31 ± 1 kcal/mol   ΔE 29 ± 1 kcal/mol
2. O=C([O-])O.[N-]=[N+]=NCC1CC1; activation energy 39 ± 2 kcal/mol   ΔE -68 ± 1 kcal/mol
3. [CH2+]C1CC1.[N-]=[N+]=NC(=O)[O-].[OH-]; activation energy 46 ± 1 kcal/mol   ΔE 20 ± 2 kcal/mol
4. O=C(CC1CN=N[N-]C1)OO; activation energy 70 ± 1 kcal/mol   ΔE 7 ± 1 kcal/mol
**O=C(Cc1ccco1)OO.[BH4-]**
1. O=C([O-])Cc1ccco1.[BH3-][OH2+]; activation energy 15 ± 1 kcal/mol   ΔE -103 ± 1 kcal/mol
**CC(=O)OO.[BH4-]**
1. CC(=O)O.[BH3-]O; activation energy 15 ± 1 kcal/mol   ΔE -97 ± 1 kcal/mol
2. O.[BH3-]OC(C)=O; activation energy 16 ± 1 kcal/mol   ΔE -105 ± 1 kcal/mol
3. CC(=O)[O-].[BH3-][OH2+]; activation energy 17 ± 1 kcal/mol   ΔE -100 ± 1 kcal/mol
4. B.CC(=O)O.[OH-]; activation energy 28 ± 1 kcal/mol   ΔE 12 ± 2 kcal/mol
5. OO.[BH3-]C(C)=O; activation energy 40 ± 1 kcal/mol   ΔE -10 ± 1 kcal/mol